Easiest reactions found, calculated (gas phase, electronic energies; relative to separate molecules; closed-shell steps only; from a machine-learned potential)

CNOC(C)=N.N=CCOCS
* CNO/C(C)=N/C(N)COCS, activation energy 43.9 ± 0.8 kcal/mol   ΔE = -14.3 ± 0.8 kcal/mol  (addition)

CC/C=C(\C)C1CO1
* CC/C=C(\C)CC=O, activation energy 51.2 ± 2.0 kcal/mol   ΔE = -21.5 ± 0.3 kcal/mol
* C=[O+][CH-]/C(C)=C/CC, activation energy 56.5 ± 0.3 kcal/mol   ΔE = +38.5 ± 0.3 kcal/mol  (ring opening)
* CCC/C(C)=C\C=O, activation energy 61.9 ± 2.0 kcal/mol   ΔE = -25.0 ± 0.3 kcal/mol
* C/C=C/C(C)=C\CO, activation energy 66.4 ± 2.1 kcal/mol   ΔE = -14.3 ± 0.3 kcal/mol